Isomers, calculated energies in kcal/mol (electronic energies, gas phase; best shapes found; ±0.5 kcal/mol)

CC(=O)/C=C/OC(C)=O  0
C=C(O)/C=C/OC(C)=O  12
C=C(O)O/C=C/C(C)=O  27